Calculated reaction energies (electronic energies, gas phase; reactants and products apart; closed-shell steps only; machine-learned potential)

reaction, reaction energy (kcal/mol)
Cl.N#CCF >> N=C(Cl)CF  -7 ± 1
Cl.N#CCF >> F.N#CCCl  -6 ± 1
C1=CONC=N1.CC1(O)NCS1 >> C[C@@]1(O[C@@H]2CONC=N2)NCS1  -16 ± 1
C=CO.OCCCF >> CC(O)OCCCF  -23 ± 1
C=CO.OCCCF >> OCCOCCCF  -12 ± 1
C=CO.OCCCF >> C=COCCCF.O  -5 ± 1
C=CO.OCCCF >> OCCCCC(O)F  -30 ± 1
C=CO.OCCCF >> C[C@@H](O)[C@H](F)CCO  -27 ± 1
N=C(C=S)CC=O >> O=C/C=C1/NC1S  24 ± 1
N=C(C=S)CC=O >> C=C(N)C=S.[C-]#[O+]  -4 ± 1
N=C(C=S)CC=O >> N=C(C[S-])CC#[O+]  45 ± 2
BO.CC(=O)OC(=O)CC=O >> CC(=O)OC(=O)CCOBO  -55 ± 1
BO.CC(=O)OC(=O)CC=O >> C[C@@]1(O)OC(=O)C[C@@H]1OBO  -58 ± 1
O[C@@]1(S)NC[C@H]1P >> NCC(P)C(O)=S  -20 ± 1
O[C@@]1(S)NC[C@H]1P >> NCC(P)C(=O)S  -21 ± 1
O[C@@]1(S)NC[C@H]1P >> O.PC1CNC1=S  -3 ± 1
O[C@@]1(S)NC[C@H]1P >> OC1=NCC1P.S  10 ± 1
O[C@@]1(S)NC[C@H]1P >> O.PC1CN=C1S  10 ± 1
O[C@@]1(S)NC[C@H]1P >> OC(=S)NCCP  -30 ± 1